Calculated reactions, lowest barriers found (gas phase, electronic energies; products apart; closed-shell steps only)

**C=C(C#CSC)CCC**
- C=C.C=C(C)C#CSC: ΔE = +108 ± 3 kJ/mol; barrier 241 ± 3 kJ/mol  (loss of ethylene)
- C=C=C=CSC.C=CC: ΔE = +136 ± 3 kJ/mol; barrier 263 ± 3 kJ/mol  (loss of propene)
- C=C(CCC)C(C)=C=S: ΔE = -66 ± 3 kJ/mol; barrier 271 ± 9 kJ/mol  ([1,3] shift of a group)


**CC(=O)/C=C(\[O-])CNC(C)=O**
- CC(=O)CC(=O)C/N=C(/C)[O-]: ΔE = +70 ± 3 kJ/mol; barrier 132 ± 3 kJ/mol  ([1,4] hydrogen shift)
- CC(=O)C/C([O-])=C/NC(C)=O: ΔE = +56 ± 3 kJ/mol; barrier 284 ± 3 kJ/mol  ([1,3] hydrogen shift)


**C=NC(N)CCCC**
- C/N=C/N.C=CCC: ΔE = +62 ± 2 kJ/mol; barrier 223 ± 2 kJ/mol
- C=N.CCCCC=N: ΔE = +81 ± 2 kJ/mol; barrier 280 ± 2 kJ/mol
- C=N.CCC/C=C\N: ΔE = +87 ± 2 kJ/mol; barrier 297 ± 2 kJ/mol
- C=N/C=C\CCC.N: ΔE = +63 ± 2 kJ/mol; barrier 317 ± 2 kJ/mol  (loss of ammonia)
- C=N/C=C/CCC.N: ΔE = +63 ± 2 kJ/mol; barrier 326 ± 2 kJ/mol  (loss of ammonia)
- CC[C@H]1CN[C@@H](N)C1: ΔE = -48 ± 2 kJ/mol; barrier 399 ± 2 kJ/mol
- C=NC=N.CCCC: ΔE = +74 ± 2 kJ/mol; barrier 437 ± 2 kJ/mol


**CSC(C)(C#N)NCO**
- C=O.CSC(C)(N)C#N: ΔE = +70 ± 3 kJ/mol; barrier 204 ± 3 kJ/mol  (loss of formaldehyde)
- C=NC(C)(C#N)SC.O: ΔE = +48 ± 3 kJ/mol; barrier 241 ± 3 kJ/mol  (loss of water)